Loss of isocyanic acid, calculated reaction energy and barrier (gas phase, no zero-point energy; products apart; closed-shell steps only)

(reaction energy, barrier; kcal/mol)
CC[C@@H](O)[C@H](N)OC#N → CCC(O)C=N.N=C=O: -6.4 ± 0.6, 7.4 ± 0.6
N#COC1(N)CO1 → N=C1CO1.N=C=O: -5.2 ± 0.5, 15.3 ± 0.5
CCCN(CP)N=C=O → CCC/N=C/P.N=C=O: -17.3 ± 0.6, 60.0 ± 2.1
CCCN(CP)N=C=O → CC/C=N\CP.N=C=O: -16.3 ± 0.6, 61.0 ± 0.6
CCC(Cl)CN=C=O → C=C(Cl)CC.N=C=O: 17.3 ± 0.6, 79.0 ± 0.6
C/C=C(\C=S)C(N)=O → C/C=C\C=S.N=C=O: 17.3 ± 0.6, 81.2 ± 0.6
CC(CNO)C(N)=O → CCCNO.N=C=O: 17.2 ± 0.6, 86.3 ± 0.6